Lowest calculated barriers found (gas phase, electronic energies; products apart; closed-shell steps only; from a machine-learned potential, ±0.6 kcal/mol)

reactant: CC[C@H](C)C(C)(C)[C@@H](C)N
product: C=CC(C)(C)C(C)CC.N
barrier: 73 kcal/mol
reaction energy: 13 kcal/mol

reactant: CC[C@H](C)C(C)(C)[C@@H](C)N
product: C.CC/C(C)=C(\C)C(C)N
barrier: 115 kcal/mol
reaction energy: 15 kcal/mol

reactant: CC(N)(C#CO)CN
product: CC(N)(C#C[O-])C[NH3+]
barrier: 19 kcal/mol
reaction energy: 9 kcal/mol

reactant: CC(N)(C#CO)CN
product: CC1(CN)[C-]=C(O)[NH2+]1
barrier: 47 kcal/mol
reaction energy: 41 kcal/mol

reactant: CC(N)(C#CO)CN
product: CC(N)(C=C=O)CN
barrier: 62 kcal/mol
reaction energy: -30 kcal/mol

reactant: CC(N)(C#CO)CN
product: C=C(C#CO)CN.N
barrier: 76 kcal/mol
reaction energy: 16 kcal/mol

reactant: CC(N)(C#CO)CN
product: CC1(N)C=C(O)NC1
barrier: 77 kcal/mol
reaction energy: -40 kcal/mol